Isomers, calculated energies in kcal/mol (gas phase, electronic energies; best shapes found; ±0.7 kcal/mol)

isomer,energy
C=C(N)[C@@]1(/C=N/C)O[C@@H]1C,0.0
C=CO/C(=C\NC)C(=C)N,0.7
CN/C=C1\O[C@H]2C[C@]1(N)C2,1.9